Lowest calculated barriers found (gas phase, no zero-point energy; relative to separate molecules; products apart, ions in contact)

{
 "reactant": "FC[C@@H]1[C@H]2N[C@@H]12",
 "reactions_kj_mol": [
  {
   "product": "N=C/C=C/CF",
   "barrier": 111,
   "reaction_energy": -194,
   "error": 2
  },
  {
   "product": "FCC1[C]NC1",
   "barrier": 218,
   "reaction_energy": -6,
   "error": 2
  },
  {
   "product": "C=C1[C@H]2N[C@@H]12.F",
   "barrier": 310,
   "reaction_energy": 64,
   "error": 2,
   "type": "loss of hydrogen fluoride"
  }
 ]
}

{
 "reactant": "OCC([SiH3])Br",
 "reactions_kj_mol": [
  {
   "product": "C=CBr.O[SiH3]",
   "barrier": 168,
   "reaction_energy": -24,
   "error": 2
  },
  {
   "product": "OCC[SiH2]Br",
   "barrier": 219,
   "reaction_energy": -147,
   "error": 2
  },
  {
   "product": "Br.O/C=C/[SiH3]",
   "barrier": 237,
   "reaction_energy": 57,
   "error": 2,
   "type": "loss of hydrogen bromide"
  },
  {
   "product": "OC([SiH3])CBr",
   "barrier": 239,
   "reaction_energy": 16,
   "error": 2
  },
  {
   "product": "C=C([SiH3])Br.O",
   "barrier": 278,
   "reaction_energy": 51,
   "error": 2,
   "type": "loss of water"
  },
  {
   "product": "C=O.[SiH3]CBr",
   "barrier": 394,
   "reaction_energy": 86,
   "error": 2,
   "type": "loss of formaldehyde"
  }
 ]
}

{
 "reactant": "CCOC(Cl)(OC=O)C(C)C",
 "reactions_kj_mol": [
  {
   "product": "CCOC(Cl)=C(C)C.O=CO",
   "barrier": 206,
   "reaction_energy": 70,
   "error": 3,
   "type": "loss of formic acid"
  },
  {
   "product": "C=C.CC(C)C(O)(Cl)OC=O",
   "barrier": 283,
   "reaction_energy": 61,
   "error": 3,
   "type": "loss of ethylene"
  },
  {
   "product": "CC(C)C(=O)Cl.CCOC=O",
   "barrier": 298,
   "reaction_energy": -8,
   "error": 3
  },
  {
   "product": "CCO[C@@]1(Cl)O[C@H](O)C[C@H]1C",
   "barrier": 373,
   "reaction_energy": -11,
   "error": 3
  }
 ]
}

{
 "reactant": "FCNOC#CCl",
 "reactions_kj_mol": [
  {
   "product": "N=CF.O=C=CCl",
   "barrier": 66,
   "reaction_energy": -252,
   "error": 3
  },
  {
   "product": "C=NOC#CCl.F",
   "barrier": 221,
   "reaction_energy": 24,
   "error": 2,
   "type": "loss of hydrogen fluoride"
  }
 ]
}

{
 "reactant": "C#C/C(=C\\CO)C(=C)C",
 "reactions_kj_mol": [
  {
   "product": "C=C=C(/C=C/O)C(=C)C",
   "barrier": 202,
   "reaction_energy": -14,
   "error": 2,
   "type": "[1,5] hydrogen shift"
  },
  {
   "product": "C=C(C)C1=CCOC1=C",
   "barrier": 254,
   "reaction_energy": -118,
   "error": 2
  },
  {
   "product": "C=CC(=C=CO)C(=C)C",
   "barrier": 286,
   "reaction_energy": 2,
   "error": 2,
   "type": "[1,5] shift of a group"
  },
  {
   "product": "C=C=C(C(=C)C)C1CO1",
   "barrier": 287,
   "reaction_energy": 51,
   "error": 2
  },
  {
   "product": "C=C(C)C1=C=COCC1",
   "barrier": 344,
   "reaction_energy": 48,
   "error": 2
  }
 ]
}

{
 "reactant": "N[SiH2]CC(O)(O)C=O",
 "reactions_kj_mol": [
  {
   "product": "NC1O[SiH2]CC1(O)O",
   "barrier": 84,
   "reaction_energy": -66,
   "error": 2
  },
  {
   "product": "OC1N[SiH2]CC1(O)O",
   "barrier": 141,
   "reaction_energy": -24,
   "error": 2
  },
  {
   "product": "N[SiH2]CC(=O)C=O.O",
   "barrier": 190,
   "reaction_energy": 34,
   "error": 2,
   "type": "loss of water"
  },
  {
   "product": "N[SiH2]OC1CC1(O)O",
   "barrier": 198,
   "reaction_energy": -19,
   "error": 3
  },
  {
   "product": "N[SiH2]C[C@@]1(O)O[C@@H]1O",
   "barrier": 203,
   "reaction_energy": 61,
   "error": 2
  }
 ]
}

{
 "reactant": "FNC1(F)CS1.ONCC=C=S",
 "reactions_kj_mol": [
  {
   "product": "F/N=C(\\F)C[S-].O[NH2+]CC=C=S",
   "barrier": 33,
   "reaction_energy": -14,
   "error": 4
  },
  {
   "product": "ONC[C@@H]1C[C@](F)(NF)SC1=S",
   "barrier": 201,
   "reaction_energy": -232,
   "error": 4
  }
 ]
}

{
 "reactant": "C[Si@@](O)(Cl)[C@@H](N)C#N",
 "reactions_kj_mol": [
  {
   "product": "C[Si](O)(Cl)N=C=CN",
   "barrier": 206,
   "reaction_energy": 43,
   "error": 2,
   "type": "[1,3] shift of a group"
  },
  {
   "product": "C.N#CC(N)[Si](=O)Cl",
   "barrier": 296,
   "reaction_energy": 215,
   "error": 2,
   "type": "loss of methane"
  },
  {
   "product": "C.N#C[C@@H]1[NH2+][Si@]1([O-])Cl",
   "barrier": 305,
   "reaction_energy": 186,
   "error": 2,
   "type": "loss of methane"
  }
 ]
}